Lowest calculated barriers found (electronic energies, gas phase; products apart; machine-learned potential)

C=CN(C#CC(C)Cl)C=O
→ C=CC#CN(C=C)C=O.Cl: ΔE = 16 ± 1 kcal/mol   barrier 53 ± 1 kcal/mol  (loss of hydrogen chloride)
→ C/C=[N+](\[C-]=C=C(C)Cl)C=O: ΔE = 39 ± 2 kcal/mol   barrier 64 ± 1 kcal/mol  ([1,6] hydrogen shift)
→ C#C.CC(Cl)C=C=NC=O: ΔE = 34 ± 1 kcal/mol   barrier 70 ± 1 kcal/mol  (loss of acetylene)
→ C#C.CC(Cl)C#C/N=C/O: ΔE = 44 ± 1 kcal/mol   barrier 71 ± 1 kcal/mol  (loss of acetylene)
→ C=CN=C=C=C(C)Cl.C=O: ΔE = 38 ± 1 kcal/mol   barrier 92 ± 1 kcal/mol  (loss of formaldehyde)

---

CC1=C(CC=C=O)CCO1
→ C[C@]12OCC=C1C[C@H]2C=O: ΔE = 19 ± 1 kcal/mol   barrier 53 ± 2 kcal/mol
→ C=C1OCCC12CCC2=O: ΔE = -2 ± 1 kcal/mol   barrier 55 ± 1 kcal/mol
→ C/C=C(/CC=C=O)C(C)=O: ΔE = 0 ± 1 kcal/mol   barrier 71 ± 1 kcal/mol
→ C[C@]12OCC[C@H]1C=CC2=O: ΔE = -22 ± 1 kcal/mol   barrier 97 ± 1 kcal/mol

---

CN1CCC(=[NH2+])C[SiH-]1
→ CN1CCC(N)=C[SiH2]1: ΔE = -30 ± 1 kcal/mol   barrier 39 ± 1 kcal/mol  ([1,2] hydrogen shift)

---

N#COCC1(Br)COCN1
→ Br.N#COCC1=NCOC1: ΔE = 12 ± 1 kcal/mol   barrier 20 ± 1 kcal/mol  (loss of hydrogen bromide)
→ N#COC[C@H]1NCO[C@H]1Br: ΔE = -2 ± 1 kcal/mol   barrier 61 ± 1 kcal/mol
→ C=NC(Br)(CO)COC#N: ΔE = 6 ± 1 kcal/mol   barrier 65 ± 1 kcal/mol

---

CC([SiH3])(C=O)C1=CC1
→ C/C(=C/O[SiH3])C1=CC1: ΔE = -16 ± 1 kcal/mol   barrier 28 ± 1 kcal/mol  ([1,3] shift of a group)
→ CC(=C=CC[SiH3])C=O: ΔE = -25 ± 1 kcal/mol   barrier 51 ± 1 kcal/mol
→ CC([SiH3])=C=CCC=O: ΔE = -21 ± 1 kcal/mol   barrier 52 ± 1 kcal/mol
→ C=O.CC([SiH3])=C1C=C1: ΔE = 33 ± 1 kcal/mol   barrier 66 ± 1 kcal/mol  (loss of formaldehyde)
→ C=C([SiH3])C1=CC1.C=O: ΔE = 29 ± 1 kcal/mol   barrier 78 ± 1 kcal/mol  (loss of formaldehyde)

---

C[C@]1(Cl)C[Si@H]2N[C@H]2O1
→ CC1(Cl)C[SiH-][NH+]=CO1: ΔE = 2 ± 1 kcal/mol   barrier 36 ± 2 kcal/mol  (ring opening)